Easiest reactions found, calculated (gas phase, electronic energies; reactants and products apart; closed-shell steps only; from a machine-learned potential)

From C[C@@H]1POOC[C@H]1O

| product | barrier (kJ/mol) | reaction energy (kJ/mol) |
|---|---|---|
| C[C@H](P=O)[C@H](O)CO | 45 ± 9 | -232 ± 2 |
| CC1C(O)CO[PH]1=O | 130 ± 9 | -382 ± 2 |


From C=NC/C(CS)=C(\C)S

| product | barrier (kJ/mol) | reaction energy (kJ/mol) |
|---|---|---|
| C#N.C=C(CS)C(C)S | 202 ± 3 | 16 ± 3 |
| CC(=S)C1(CS)CN1C | 223 ± 3 | 41 ± 3 |
| C=NC[C@@]1([C@@H](C)S)CS1 | 250 ± 3 | -12 ± 3 |
| C/C(S)=C1/CSN(C)C1 | 334 ± 3 | -9 ± 3 |
| C.C=NCC(=C=S)CS | 421 ± 3 | 93 ± 3 |


From C=CC#CCCN

| product | barrier (kJ/mol) | reaction energy (kJ/mol) |
|---|---|---|
| C=C=CC=C.C=N | 215 ± 2 | 99 ± 2 |
| C=CC#CC=C.N | 260 ± 2 | 56 ± 2 |
| CC=C=C=CCN | 303 ± 2 | 35 ± 2 |
| C=C/C=C1\CCN1 | 318 ± 2 | -33 ± 2 |


From CN1CC1=C=O.C[C@@]1(O)N[C@@H]1S

| product | barrier (kJ/mol) | reaction energy (kJ/mol) |
|---|---|---|
| CN1C/C1=C(/O)N1[C@H](S)[C@]1(C)O | 91 ± 4 | -93 ± 4 |
| CN1C[C@H]1C(=O)O[C@]1(C)N[C@@H]1S | 119 ± 4 | -222 ± 4 |


From CNC(=O)CN[N+](=O)[O-]

| product | barrier (kJ/mol) | reaction energy (kJ/mol) |
|---|---|---|
| CNC(=O)C/N=[N+](\[O-])O | 167 ± 3 | 36 ± 3 |
| CNC(=O)C=N.O=NO | 207 ± 3 | 5 ± 3 |
| C=N.CNC(=O)ON=O | 302 ± 3 | 35 ± 3 |
| CNC(=O)CO[N+](=N)[O-] | 305 ± 3 | 65 ± 3 |
| C=N.CN=C=O.O=NO | 327 ± 3 | 104 ± 3 |


From O=C(C[SiH3])NCBr

| product | barrier (kJ/mol) | reaction energy (kJ/mol) |
|---|---|---|
| C=C(NCBr)O[SiH3] | 123 ± 2 | 5 ± 2 |
| O/C(C[SiH3])=N/CBr | 186 ± 2 | 51 ± 2 |
| C=C=O.[SiH3]NCBr | 195 ± 2 | 113 ± 2 |
| O/C(=C\[SiH3])NCBr | 255 ± 2 | 76 ± 2 |
| N=C(C[SiH3])OCBr | 326 ± 2 | 76 ± 2 |


From C#CSCPO.C/C(Cl)=C/CF

| product | barrier (kJ/mol) | reaction energy (kJ/mol) |
|---|---|---|
| C=C(Cl)C(/C=C/SCPO)CF | 128 ± 4 | -156 ± 4 |
| C=C(Cl)C(CF)C(=C)SCPO | 164 ± 4 | -155 ± 4 |


From C#Cc1cc(=O)[nH]c(=O)[nH]1

| product | barrier (kJ/mol) | reaction energy (kJ/mol) |
|---|---|---|
| C#Cc1cc(O)nc(=O)[nH]1 | 186 ± 3 | 47 ± 3 |
| C#CC(=N)C=C=O.N=C=O | 280 ± 3 | 240 ± 3 |
| C=C1C2=CC(=O)NC(=O)N12 | 345 ± 3 | 173 ± 3 |
| C#CC1=CC(=O)[NH2+]C([O-])=N1 | 357 ± 3 | 192 ± 3 |
| C#C/C(=C/C(=N)O)N=C=O | 425 ± 3 | 156 ± 3 |


From CS(=O)(=O)CNC(=O)CC#N

| product | barrier (kJ/mol) | reaction energy (kJ/mol) |
|---|---|---|
| CS(=O)(=O)C/N=C(/O)CC#N | 229 ± 3 | 58 ± 3 |
| CS(=O)(=O)CN/C(O)=C/C#N | 268 ± 3 | 75 ± 3 |
| CS(=O)(O)=CNC(=O)CC#N | 271 ± 3 | 177 ± 3 |
| C=S(=O)(O)CNC(=O)CC#N | 274 ± 3 | 196 ± 3 |
| C=S1(=O)CNC(O)(CC#N)O1 | 278 ± 3 | 236 ± 3 |
| CS(=O)(=O)CN1C(=N)CC1=O | 280 ± 3 | 60 ± 3 |


From O=C(CCCl)NCF

| product | barrier (kJ/mol) | reaction energy (kJ/mol) |
|---|---|---|
| O/C(CCCl)=N/CF | 198 ± 2 | 61 ± 2 |
| C=N.O=C(F)CCCl | 230 ± 2 | 106 ± 2 |
| C=NC(=O)CCCl.F | 237 ± 2 | 102 ± 2 |
| C=CC(=O)NCF.Cl | 255 ± 2 | 82 ± 2 |
| O/C(=C\CCl)NCF | 275 ± 2 | 90 ± 2 |
| CC(Cl)C(=O)NCF | 307 ± 2 | -4 ± 2 |
| C=C.O=C(Cl)NCF | 315 ± 2 | 104 ± 2 |
| CCCl.O=C=NCF | 369 ± 2 | 83 ± 2 |
| N=CF.O[C]CCCl | 441 ± 2 | 368 ± 2 |


From COCCC(=O)NCC1CCC1

| product | barrier (kJ/mol) | reaction energy (kJ/mol) |
|---|---|---|
| C=CC(=O)NCC1CCC1.CO | 282 ± 4 | 71 ± 4 |
| CCOC.O=C=NCC1CCC1 | 371 ± 4 | 77 ± 4 |
| C.O=CCC(=O)NCC1CCC1 | 375 ± 9 | -5 ± 4 |


From C[C@@]1(C(=O)F)CC[C@H]1F

| product | barrier (kJ/mol) | reaction energy (kJ/mol) |
|---|---|---|
| CC1(C(=O)F)C=CC1.F | 285 ± 3 | 81 ± 3 |
| C[C@@]1(F)CC[C@H]1F.[C-]#[O+] | 372 ± 3 | 61 ± 3 |
| CC(=C=O)C(F)CCF | 377 ± 9 | 70 ± 3 |
| C[C@@]1(F)C(=O)CC[C@H]1F | 383 ± 3 | -22 ± 3 |
| CC(=C=O)CCC(F)F | 407 ± 3 | 47 ± 3 |